Computed barriers for different R in [R]C(O)(O)CC#CC (loss of water) (gas phase, electronic energies; products apart; lowest routes found)

R = 4-cyanophenyl: CC#CCC(O)(O)c1ccc(C#N)cc1 → CC#CCC(=O)c1ccc(C#N)cc1.O

barrier, reaction energy (kJ/mol)
dihydroxyboryl: 182 ± 3, 43 ± 3
silyl: 188 ± 2, 47 ± 2
carboxymethyl: 190 ± 2, 45 ± 2
oxiranyl: 196 ± 2, 52 ± 2
4-cyanophenyl: 199 ± 4, 38 ± 4
H: 200 ± 1, 52 ± 1